Calculated start, saddle point and product (electronic energies, gas phase; ±0.6 kcal/mol)

C#C/C(F)=N\C(C)O → C=C=C(F)/N=C(\C)O ([1,5] hydrogen shift)

Start (Å)
C -1.824 1.367 -1.576
C -0.734 0.851 -1.568
C 0.548 0.215 -1.506
F 1.294 0.474 -2.585
N 1.025 -0.513 -0.606
C 0.222 -0.798 0.573
C 0.469 0.242 1.640
O 0.612 -2.040 1.103
H -2.781 1.827 -1.600
H -0.841 -0.824 0.305
H -0.066 -0.037 2.544
H 1.534 0.289 1.856
H 0.123 1.218 1.305
H 0.650 -2.672 0.382

Saddle point (Å), 36.4 kcal/mol above the start
C -1.467 0.607 -0.912
C -0.555 0.891 -1.778
C 0.698 0.222 -1.662
F 1.531 0.252 -2.689
N 1.051 -0.477 -0.651
C 0.278 -0.624 0.462
C 0.343 0.417 1.543
O 0.243 -1.884 0.982
H -2.412 1.012 -0.594
H -1.035 -0.304 -0.141
H -0.452 0.250 2.264
H 1.303 0.329 2.052
H 0.248 1.410 1.114
H 0.457 -2.502 0.276

Product (Å), -8.5 kcal/mol from the start
C -2.193 0.698 -1.048
C -0.960 0.320 -1.253
C 0.253 -0.141 -1.444
F 0.883 0.099 -2.608
N 1.009 -0.951 -0.616
C 1.097 -0.718 0.633
C 0.536 0.407 1.435
O 1.792 -1.583 1.388
H -2.424 1.657 -0.602
H -3.027 0.066 -1.328
H -0.415 0.106 1.872
H 1.224 0.645 2.241
H 0.361 1.274 0.805
H 2.099 -2.278 0.792

Bond lengths, start to saddle to product (Å; atoms in order): C6–H10 1.10, 1.48, 4.63; C1–H10 3.05, 1.27, 1.08